Substituent effects on [R]CS with acetic acid (addition), calculated (gas phase, no zero-point energy; relative to separate molecules; lowest routes found; ±0.6 kcal/mol)

R = methylsulfinyl: CC(=O)O.CS(=O)CS → CS(=O)CSC(C)(O)O

barrier, kcal/mol
CC(=O)O.SCCl → CC(O)(O)SCCl: 39
CC(=O)O.CS → CSC(C)(O)O: 40
CC(=O)O.O=C(O)CS → CC(O)(O)SCC(=O)O: 28
CC(=O)O.N#CCS → CC(O)(O)SCC#N: 28
CC(=O)O.COC(=O)CS → COC(=O)CSC(C)(O)O: 39
CC(=O)O.CS(=O)CS → CS(=O)CSC(C)(O)O: 43